Isomers, calculated energies in kJ/mol (electronic energies, gas phase; best shapes found; ±3 kJ/mol)

| isomer | energy |
|---|---|
| CC1(C)CCC(C(F)(F)Br)C1 | 0 |
| CCC(C=C(C)C)C(F)(F)Br | 64 |
| CC(C)[C@@H]1CC[C@H]1C(F)(F)Br | 84 |